Lowest calculated barriers found (gas phase, electronic energies; reactants and products apart; closed-shell steps only)

Reactions of C=NC(=C)CPO

| product | barrier (kcal/mol) | reaction energy (kcal/mol) | kind |
|---|---|---|---|
| C=NC(=C)C.O=P | 25 ± 1 | 25 ± 1 |  |
| C=C1CPOCN1 | 38 ± 1 | -10 ± 1 |  |
| CN=C1CP(O)C1 | 39 ± 2 | -12 ± 1 |  |
| C=C1CP(O)N1C | 43 ± 1 | -21 ± 1 |  |
| C=NC1(C)CP1O | 47 ± 1 | -7 ± 1 |  |
| C=NC1CP(O)C1 | 52 ± 1 | -9 ± 1 |  |

---

Reactions of BC1(C)[C]O1.N=C1CC1

| product | barrier (kcal/mol) | reaction energy (kcal/mol) | kind |
|---|---|---|---|
| BC1(C)[OH+][C-]1CCC#N | 28 ± 1 | -29 ± 1 |  |

---

Reactions of CC(Br)=C=N.CC(O)O

| product | barrier (kcal/mol) | reaction energy (kcal/mol) | kind |
|---|---|---|---|
| C[C@H](Br)C(=N)O[C@@H](C)O | 47 ± 1 | -43 ± 1 | addition |
| C[C@@H](O)[C@@](C)(Br)C(=N)O | 52 ± 2 | -44 ± 1 |  |
| C[C@@H](O)O[C@@](C)(Br)C=N | 61 ± 1 | -31 ± 1 | addition |

---

Reactions of CC[C@@H]1OCCC(=S)[C@@H]1C

| product | barrier (kcal/mol) | reaction energy (kcal/mol) | kind |
|---|---|---|---|
| C=CC(=S)[C@H](C)[C@@H](O)CC | 64 ± 1 | 11 ± 1 |  |
| CCC1OCCC(S)=C1C | 66 ± 1 | 1 ± 1 | [1,3] hydrogen shift |
| C=CC(CC)OCCC=S | 71 ± 2 | 27 ± 1 |  |
| CCCC(C)C(=S)CC=O | 97 ± 2 | 6 ± 1 |  |
| CC[C@@H]1[OH+][CH-]CC(=S)[C@@H]1C | 98 ± 1 | 85 ± 1 | [1,2] hydrogen shift |

---

Reactions of CC(C#CF)(CO)/C(N)=C\N

| product | barrier (kcal/mol) | reaction energy (kcal/mol) | kind |
|---|---|---|---|
| C=O.CC(=C=CF)/C(N)=C\N | 40 ± 1 | 1 ± 1 | loss of formaldehyde |
| C#CF.C/C(CO)=C(\N)C=N | 52 ± 1 | 16 ± 1 |  |
| CC(C#CF)(CO)C(=N)CN | 67 ± 1 | -6 ± 1 | [1,3] hydrogen shift |
| CC1(/C(N)=C\N)CO/C1=C/F | 69 ± 1 | -19 ± 1 |  |

---

Reactions of C=C=N/C=C/N.CCSP1CO1

| product | barrier (kcal/mol) | reaction energy (kcal/mol) | kind |
|---|---|---|---|
| C=C1COP(SCC)N1/C=C/N | 45 ± 1 | -60 ± 1 |  |